Computed barriers and reaction energies (electronic energies, gas phase; reactants and products apart; closed-shell steps only; from a machine-learned potential, ±3 kJ/mol)

C1C[CH:3]=[C:4]2SC12.N=C1O[CH2:2]N=[CH:1]1>>N=C1O[CH:2]=N[C@@H:1]1[C@H:3]1CC[C@@H]2S[C@@H:4]21
broken C2-H5; formed C1-C3, H5-C4
activation energy 64 kJ/mol; reaction energy -273 kJ/mol

C1=NCO[C:2]1=[NH:1].C1C[CH:4]2SC2=[CH:3]1>>C1=NCO[C@@:2]1([NH2:1])[C@H:3]1CC[C:4]2=C1S2
broken C4-H5; formed N1-H5, C2-C3
activation energy 220 kJ/mol; reaction energy +20 kJ/mol

C/C(C(=O)NO)=[C:1](\[OH:2])[F:3]>>CC(C(=O)NO)=[C:1]=[O:2].[FH:3]
broken C1-F3, O2-H4; formed F3-H4
activation energy 215 kJ/mol; reaction energy +30 kJ/mol

C/[C:1](C(=O)NO)=C(/F)[OH:2]>>C[CH:1](C(=O)NO)C(F)=[O:2]
broken O2-H3; formed C1-H3
activation energy 245 kJ/mol; reaction energy -83 kJ/mol

C/[C:1](C(=O)[NH:2]O)=[C:3](\O)F>>C[C@H:1]1C(=O)[N:2](O)[C@:3]1(O)F
broken N2-H4; formed C1-H4, N2-C3
activation energy 270 kJ/mol; reaction energy -9 kJ/mol

C/[C:1](C(=[O:2])[NH:3]O)=C(/F)[OH:4]>>C[CH:1](C(F)=[O:4])/C([OH:2])=[N:3]/O
broken N3-H5, O4-H6; formed C1-H5, O2-H6
activation energy 271 kJ/mol; reaction energy -73 kJ/mol

CC/C(=C(\O)[CH3:3])[NH:1][SH:2]>>CCC(C(O)=[CH2:3])=[NH:1].[SH2:2]
broken N1-S2, C3-H4; formed S2-H4
activation energy 159 kJ/mol; reaction energy -15 kJ/mol

CC/C([NH:1]S)=[C:2](/C)O>>CC/C(=[N:1]\S)[CH:2](C)O
broken N1-H3; formed C2-H3
activation energy 244 kJ/mol; reaction energy -38 kJ/mol

CC/[C:1](NS)=C(/C)[OH:2]>>CC[CH:1](NS)C(C)=[O:2]
broken O2-H3; formed C1-H3
activation energy 270 kJ/mol; reaction energy -46 kJ/mol

CC/C(NS)=[C:1](/[CH3:2])[OH:3]>>CCC(NS)=[C:1]=[CH2:2].[OH2:3]
broken C1-O3, C2-H4; formed O3-H4
activation energy 366 kJ/mol; reaction energy +117 kJ/mol